Computed reactant, transition state and product (electronic energies, gas phase; ±0.8 kcal/mol)

C=C(Cl)/C(=C\S)OCC → CCO/C(C=S)=C(/C)Cl ([1,5] hydrogen shift)

Reactant (Å):
C -0.635 0.982 -2.185
C 0.051 0.090 -1.470
Cl 0.199 -1.550 -2.028
C 0.724 0.365 -0.190
C 1.604 1.355 0.023
S 2.284 2.519 -1.088
O 0.510 -0.527 0.827
C -0.864 -0.706 1.181
C -0.926 -1.817 2.198
H -1.084 0.719 -3.130
H -0.746 1.988 -1.807
H 2.016 1.439 1.019
H 1.716 2.042 -2.201
H -1.248 0.232 1.588
H -1.447 -0.960 0.293
H -0.324 -1.570 3.070
H -1.955 -1.973 2.518
H -0.550 -2.743 1.767

Transition state (Å), 22 kcal/mol above it:
C -0.117 1.167 -2.449
C -0.010 0.170 -1.478
Cl -0.196 -1.481 -1.951
C 0.510 0.405 -0.183
C 1.431 1.417 0.025
S 1.903 2.652 -1.028
O 0.441 -0.572 0.774
C -0.877 -0.766 1.296
C -0.802 -1.873 2.315
H -0.291 0.849 -3.468
H -0.623 2.081 -2.156
H 2.019 1.295 0.928
H 1.068 1.853 -2.184
H -1.219 0.170 1.747
H -1.559 -1.026 0.483
H -0.118 -1.606 3.118
H -1.787 -2.054 2.742
H -0.450 -2.791 1.849

Product (Å), at -3 kcal/mol:
C 0.119 1.048 -2.725
C 0.088 0.089 -1.584
Cl -0.551 -1.471 -1.944
C 0.509 0.315 -0.315
C 1.072 1.549 0.198
S 1.274 3.001 -0.512
O 0.473 -0.703 0.605
C -0.709 -0.680 1.413
C -0.609 -1.811 2.402
H -0.219 0.555 -3.631
H -0.517 1.910 -2.519
H 1.395 1.430 1.232
H 1.124 1.439 -2.870
H -0.780 0.287 1.922
H -1.583 -0.791 0.765
H 0.282 -1.701 3.014
H -1.482 -1.815 3.053
H -0.558 -2.765 1.881

Bond lengths, start to saddle to product (Å; atoms in order): S6-H13 1.34, 1.63, 2.83; C1-H13 2.58, 1.39, 1.09


C#CCOS(=O)(=O)c1ccccc1 → C=C=COS(=O)(=O)c1ccccc1 ([3,3] sigmatropic shift)

Reactant (Å):
C -1.419 -0.008 0.708
C -2.623 -0.521 0.234
C -3.014 -0.279 -1.077
C -2.212 0.483 -1.924
C -1.011 1.002 -1.463
C -0.625 0.746 -0.149
S 0.903 1.394 0.429
O 1.088 2.697 -0.097
O 1.005 1.116 1.820
O 1.958 0.502 -0.355
C 2.152 -0.848 0.120
C 3.205 -0.928 1.122
C 4.088 -1.021 1.934
H -1.098 -0.169 1.727
H -3.251 -1.106 0.889
H -3.951 -0.679 -1.439
H -2.524 0.674 -2.940
H -0.380 1.607 -2.099
H 1.214 -1.242 0.513
H 2.425 -1.415 -0.766
H 4.864 -1.089 2.654

Transition state (Å), 39 kcal/mol above it:
C -1.156 0.236 1.267
C -2.408 -0.343 1.103
C -2.922 -0.547 -0.174
C -2.185 -0.175 -1.292
C -0.932 0.408 -1.139
C -0.427 0.608 0.141
S 1.108 1.445 0.361
O 0.846 2.820 0.600
O 1.764 0.777 1.512
O 1.871 1.218 -0.894
C 2.648 -0.509 -1.203
C 2.751 -1.145 0.003
C 2.498 -0.938 1.210
H -0.746 0.404 2.252
H -2.983 -0.631 1.972
H -3.899 -0.994 -0.296
H -2.586 -0.333 -2.284
H -0.354 0.718 -1.999
H 1.884 -0.823 -1.900
H 3.531 -0.063 -1.638
H 2.489 -1.216 2.238

Product (Å), at 0 kcal/mol:
C -1.296 0.618 1.372
C -2.476 -0.073 1.136
C -2.772 -0.528 -0.147
C -1.895 -0.292 -1.198
C -0.706 0.395 -0.974
C -0.422 0.839 0.311
S 1.070 1.709 0.622
O 0.823 2.739 1.562
O 1.914 0.643 1.468
O 1.729 1.960 -0.610
C 2.395 -1.291 -1.605
C 2.373 -0.870 -0.370
C 2.422 -0.518 0.886
H -1.053 0.994 2.355
H -3.166 -0.250 1.947
H -3.694 -1.062 -0.327
H -2.133 -0.639 -2.194
H -0.008 0.597 -1.772
H 1.595 -1.900 -2.004
H 3.212 -1.027 -2.263
H 2.882 -1.131 1.645

Bond lengths, start to saddle to product (Å; atoms in order): O10-C11 1.44, 1.92, 3.46; O9-C13 3.75, 1.89, 1.39